Isomers, calculated energies in kcal/mol (gas phase, electronic energies; best shapes found; from a machine-learned potential, ±0.7 kcal/mol)

COCC(=O)NO  0.0
COC/C(O)=N\O  9.1
CO/C=C(/O)NO  24.2

---

CCC1=C(Br)C(F)S1  0.0
C/C=C\[C@@]1(Br)S[C@H]1F  4.1
CC=C=C(Br)C(F)S  15.4
C[C@@H](F)C1=C(Br)[C@@H]1S  31.9

---

C=CCOCC(C#N)OC  0.0
C=CCOCCOCC#N  0.4
C=CCOCC1OCC1=N  16.0
C=CCOCC1OC=C1N  23.5

---

O=C(Cc1ccccc1)NO  0.0
O/N=C(/O)Cc1ccccc1  6.6
O=C1CC2=CCC=CC2N1O  21.2
O=C1CC2(C=CC=CC2)N1O  37.6